Ring opening: 16 computed examples (gas phase, electronic energies; from a machine-learned potential)

barrier in kJ/mol
O=C1CCOC12CN2>>C=[NH+]C1=C([O-])CCO1  150 ± 2
C=C=NC1(P)C=CC1(N)N>>C=C=N/C(P)=C/C=C(N)N  86 ± 3
NSC1=NCC1>>C=NC(=C)SN  152 ± 2
C=C(CC1=CC(N)C1)OC>>C=C(/C=C/N)CC(=C)OC  105 ± 3
N/N=C1/N=C(C=O)C=C=C1S>>NN=C=N/C(C=O)=C\C#CS  116 ± 3
O/C=C1/SC=C1S>>OC=C=C(S)C=S  157 ± 2
CCC1C=C(OCCl)N1>>CC/C=C/C(=N)OCCl  112 ± 3
PC1C=CN1>>N=C/C=C\P  124 ± 1
C[C@@H](C=O)P1S[C@@H]1N>>CC(C=O)P(=S)=CN  71 ± 2
NC1=C(Cl)CC1(O)Br>>C=C(Cl)/C(N)=C(/O)Br  162 ± 2
CC1=C(C(C)C(=O)Cl)OC1>>C=C(C)C(=O)C(C)C(=O)Cl  119 ± 3
CSN1C(=O)[C@@H]2S[C@@]21S>>CS[n+]1c([O-])csc1S  144 ± 3
C[C@@H]1O[C@H](O)C=C1N>>CC([O-])C(=[NH2+])/C=C/O  206 ± 2
C=C/C(C)=N\C1=CC1>>C=C[C]/N=C(/C)C=C  86 ± 2
O=C(F)CN1CC1P>>C=[N+]([CH-]P)CC(=O)F  198 ± 3
CNC(C)(OC)C1=CON1>>CNC(C)(OC)C(=N)C=O  84 ± 3